Easiest reactions found, calculated (gas phase, electronic energies; products apart; ±2 kJ/mol)

reaction, barrier, reaction energy (kJ/mol)
Cc1ccc(C2COC2=O)cc1 -> C=Cc1ccc(C)cc1.O=C=O | 174 | -65
Cc1ccc(C2COC2=O)cc1 -> Cc1ccc(C(=C=O)CO)cc1 | 331 | +59